Easiest reactions found, calculated (gas phase, electronic energies; products apart; closed-shell steps only; from a machine-learned potential)

**C[C@@H]1[C@H](N)NN1C**
- CC1C=NN1C.N: barrier 60.2 ± 0.5 kcal/mol   reaction energy 11.8 ± 0.5 kcal/mol  (loss of ammonia)
- C=NC(C)C(N)N: barrier 70.3 ± 0.5 kcal/mol   reaction energy -28.9 ± 0.5 kcal/mol
- C[C-]1C(N)[NH2+]N1C: barrier 79.3 ± 0.5 kcal/mol   reaction energy 62.4 ± 0.5 kcal/mol  (hydrogen shift)

**C=C(C/C=N/OC)C(C)F**
- C=C(CC=N)C(C)F.C=O: barrier 56.6 ± 2.1 kcal/mol   reaction energy -12.7 ± 0.7 kcal/mol  (loss of formaldehyde)
- C=CC(=C)C/C=N/OC.F: barrier 57.6 ± 0.7 kcal/mol   reaction energy 11.7 ± 0.7 kcal/mol  (loss of hydrogen fluoride)
- CON1CC/C(=C(\C)F)C1: barrier 62.8 ± 2.1 kcal/mol   reaction energy -2.0 ± 0.7 kcal/mol
- C=C(/C=C/NOC)C(C)F: barrier 64.0 ± 0.7 kcal/mol   reaction energy 9.1 ± 0.7 kcal/mol  ([1,3] hydrogen shift)